Easiest reactions found, calculated (electronic energies, gas phase; reactants and products apart; ±0.03 eV)

**C/C=C/C=C(/C)N**
  CC/C=C\C(C)=N   activation energy 1.41 eV, reaction energy +0.13 eV
  C=C([NH3+])[CH-]/C=C/C   activation energy 3.38 eV, reaction energy +2.59 eV

* * *

**CC(O)/C=C\S.O=C=NC#CO**
  C[C@H](O)[C@H]1C(=O)N=C=C(O)[C@H]1S   activation energy 1.01 eV, reaction energy -0.92 eV
  O=CN=C=C(O)CC(O)/C=C\S   activation energy 2.97 eV, reaction energy -0.92 eV

* * *

**N#CN1CC1N.OC[SiH2]O**
  N#CN(CCN)[SiH](O)CO   activation energy 0.72 eV, reaction energy -2.64 eV
  C[C@H](N)N(C#N)[Si@@H](O)CO   activation energy 1.94 eV, reaction energy -2.87 eV
  N=C(O[SiH2]CO)N1CC1N   activation energy 2.07 eV, reaction energy -0.87 eV
  CC(N)NC#N.O=C[SiH2]O   activation energy 2.21 eV, reaction energy -0.95 eV

* * *

**C=C(F)C=O.CC=C=C=CO**
  C[C@H]1C#C[C@@H](O)C[C@@]1(F)C=O   activation energy 1.04 eV, reaction energy -0.49 eV
  CC=C=C(C=O)C(C)(F)C=O   activation energy 1.19 eV, reaction energy -1.99 eV